Calculated reaction energies (gas phase, electronic energies; products apart; ±0.7 kcal/mol)

Reactions of OCP(N/N=C(/O)S)S[SiH3]

| product | reaction energy (kcal/mol) |
|---|---|
| O=C(S)NNP(CO)S[SiH3] | -11.2 |
| O=C=NNP(CO)S[SiH3].S | 16.1 |
| N=NC(O)=S.OCPS[SiH3] | 35.1 |

* * *

Reactions of [C-]#[N+]/C(C)=C/C=C

| product | reaction energy (kcal/mol) |
|---|---|
| [C-]#[N+]C(=C)/C=C\C | 4.4 |

* * *

Reactions of CC/C(N)=C(\O)C(C)=O

| product | reaction energy (kcal/mol) |
|---|---|
| CCC(=N)/C(O)=C(/C)O | 5.8 |